Calculated relative energies of isomers, kJ/mol (electronic energies, gas phase; best shapes found; machine-learned potential, ±3 kJ/mol)

isomer,energy
C=C/N=C(\F)C=S,0
FC1=C([S-])CC=[NH+]1,40
C=CNC(F)=C=S,89

isomer,energy
C/C=C(/CP(N)OC)C(=S)Br,0
COC(C)C(=C=S)CP(N)Br,9
CO[C@H](C)[C@@]1(C(=S)Br)CP1N,72
COC(C)/C(CP=N)=C(\S)Br,121